[R]C=CN(C)C with ammonia (addition): calculated barriers for 9 substituents R (gas phase, electronic energies; relative to separate molecules; closed-shell steps only; lowest routes found; from a machine-learned potential, ±3 kJ/mol)

R = 2-oxopropyl: CC(=O)C/C=C/N(C)C.N → CC(=O)CCC(N)N(C)C

R,barrier relative to R = H / kJ/mol,reaction energy / kJ/mol
hydroxymethyl,5,-55
carboxymethyl,7,-56
H,0,-57
silyl,5,-39
phenyl,18,-41
isopropenyl,20,-30
2-oxopropyl,12,-61
mercapto,3,-51
oxiranyl,9,-49
(R = H: 221 kJ/mol)